Isomers, calculated energies in kJ/mol (electronic energies, gas phase; best shapes found; from a machine-learned potential, ±3 kJ/mol)

CCC1=C=C(C)CC(=O)[SiH]1O < CCC1=C=C(C)C=C(O)[SiH]1O < CC[C@]1(O)C=C(C)C#C[Si@H]1O < CC[C@H]1C2=C(C)[C@H]2C(=O)[Si@@H]1O < CCC#C/C(C)=C\C(O)[Si-]=[OH+]
0, 37, 61, 66, 128